[1,3] hydrogen shift, calculated (gas phase, no zero-point energy; closed-shell steps only; machine-learned potential, ±0.6 kcal/mol)

barrier, reaction energy in kcal/mol
NC(=O)C(Cl)CCC1CC1 | N=C(O)C(Cl)CCC1CC1 | 47 | 12
COC(=O)CCCCl | CO/C(O)=C/CCCl | 78 | 27
C=C(O)C(N)C/C=C/[SiH3] | CC(=O)C(N)C/C=C/[SiH3] | 59 | -12
C=C(CC([O-])CF)C(=O)O | C=C([CH-]C(O)CF)C(=O)O | 32 | 6
CC(=O)CCC(Cl)CCO | C/C(O)=C/CC(Cl)CCO | 73 | 9
CSS/N=C(/C)N | C=C(N)NSSC | 62 | 10
CC(=O)OC(Cl)CCc1ccncc1 | C=C(O)OC(Cl)CCc1ccncc1 | 76 | 27
C=C(N)CC([O-])C(=O)OC | C=C(N)[CH-]C(O)C(=O)OC | 42 | 19
C=C(C)C(C)C1=CCN1 | C=C(C)[C-](C)C1=CC[NH2+]1 | 75 | 42
CC(=O)[SiH](C)CF | C/C(O)=[Si](\C)CF | 60 | 30
CCC(C)(CC)/N=C(/N)ON | CCC(C)(CC)NC(=N)ON | 46 | -3
C=CN1CC=C(N)OC1 | C=CN1CCC(=N)OC1 | 60 | -6
CCC(Cl)CC(C)=O | C=C(O)CC(Cl)CC | 70 | 11
CC(=O)CCC(Cl)CC(=O)O | C/C(O)=C/CC(Cl)CC(=O)O | 73 | 10
C=CCCC(Cl)C(=O)O | C=CCCC(Cl)=C(O)O | 74 | 21